Loss of propene, calculated reaction energy and barrier (electronic energies, gas phase; products apart; closed-shell steps only; from a machine-learned potential, ±0.7 kcal/mol)

(reaction energy, barrier; kcal/mol)
CC(C)NP(C)C → C=CC.CP(C)N: 18.7, 77.3
CC#CC(Br)(C=O)CCC → C=CC.CC#C/C(Br)=C\O: 29.3, 60.7
CCCC(=C=O)PO → C=CC.OC#CPO: 56.0, 72.5
C=NC(C)(/N=C/CC)C(C)C → C=CC.CC/C=N/C(C)=N\C: 18.4, 53.6
C=C(O)SNCCC → C=C(O)SN.C=CC: 21.7, 85.1
C=NC(C)(/N=C/CC)C(C)C → C=CC.C=N/C(C)=N/CCC: 22.7, 55.4
CBCC(C)C → C=CC.CBC: 22.4, 42.7
CCCS/C=C(/NC)OC → C=CC.CNC(C=S)OC: 28.1, 54.0
CC#CC(Br)(C=O)CCC → C=CC.CC=C=C(Br)C=O: 24.8, 58.9